Lowest calculated barriers found (electronic energies, gas phase; reactants and products apart; closed-shell steps only)

# O=C=NCCl

| product | barrier (eV) | reaction energy (eV) |
|---|---|---|
| C=NC(=O)Cl | 1.88 ± 0.02 | 0.51 ± 0.02 |
| O=C/N=C/Cl | 3.52 ± 0.02 | 0.73 ± 0.02 |
| N#COCCl | 3.95 ± 0.02 | 1.19 ± 0.02 |
| OC1=NC1Cl | 4.47 ± 0.02 | 1.79 ± 0.02 |

# CN=C=O.O=CO

| product | barrier (eV) | reaction energy (eV) |
|---|---|---|
| CNC(=O)OC=O | 0.44 ± 0.02 | -0.58 ± 0.02 |
| C/N=C(/O)OC=O | 0.81 ± 0.02 | 0.24 ± 0.02 |

# C=COC1C=C(CC)OC1

| product | barrier (eV) | reaction energy (eV) |
|---|---|---|
| CCC1(CC=O)C=CCO1 | 1.32 ± 0.02 | -0.49 ± 0.02 |
| C=C=O.CCC1C=CCO1 | 2.08 ± 0.02 | 0.57 ± 0.02 |
| C=CO.CCc1ccco1 | 2.20 ± 0.02 | 0.01 ± 0.02 |
| C=CO[C@H]1C[C@H]1C(=O)CC | 2.66 ± 0.02 | 0.28 ± 0.02 |

# BOC(ON)/C(C)=C\Cl

| product | barrier (eV) | reaction energy (eV) |
|---|---|---|
| C[C@]1(CCl)BO[C@H]1ON | 1.77 ± 0.03 | -0.33 ± 0.03 |
| BO/C=C(\C)CCl.N=O | 2.23 ± 0.03 | 1.24 ± 0.03 |

# CO[C@H]1OB(O)[C@@H]1C

| product | barrier (eV) | reaction energy (eV) |
|---|---|---|
| C/C=C/OC.O=BO | 1.15 ± 0.02 | 0.78 ± 0.02 |
| COB(O)C(C)C=O | 1.78 ± 0.03 | -0.45 ± 0.02 |
| CCC(OC)OB=O | 2.56 ± 0.02 | -0.05 ± 0.02 |

# FC1(S)CNC1.O=NC1=CCS1

| product | barrier (eV) | reaction energy (eV) |
|---|---|---|
| FC1(SO/N=C2\CCS2)CNC1 | 1.29 ± 0.10 | -1.15 ± 0.04 |
| FC1(S)C=NC1.O/N=C1\CCS1 | 1.41 ± 0.09 | -0.91 ± 0.04 |
| O/N=C1/SC[C@H]1[C@@H]1NC[C@]1(F)S | 1.72 ± 0.09 | -2.04 ± 0.04 |